Computed reactions and their energies (gas phase, no zero-point energy; closed-shell steps only; ±0.03 eV)

**C=C=N/N=C1\CCN1CC**
- C=C=N/N=C/CC/N=C/C: ΔE -0.05 eV